Computed reactions, easiest found (gas phase, electronic energies; products apart; ±0.6 kcal/mol)

# C[C@@H](N)C1=C[C@H](F)O1

| product | barrier (kcal/mol) | reaction energy (kcal/mol) |
|---|---|---|
| CC(N)C(=O)/C=C/F | 23.5 | -21.1 |
| C#CC(C)N.O=CF | 59.1 | 7.5 |
| CC(N)C1=[O+][C-](F)C1 | 71.4 | 42.5 |
| C[C@H]1N[C@@]12C[C@H](F)O2 | 71.7 | 0.8 |
| C=CC1=CC(F)O1.N | 72.2 | 14.6 |

# COC[C@@H]1C=C[O+]=C1[C@H]1CO1

| product | barrier (kcal/mol) | reaction energy (kcal/mol) |
|---|---|---|
| C[OH+]CC1C=CO/C1=C1\CO1 | 34.0 | 17.8 |